Computed barriers and reaction energies (gas phase, no zero-point energy; reactants and products apart; closed-shell steps only; machine-learned potential)

N=[C:1]=C[CH2:2][CH:3]=[O:4] → N=[C:1]1C=[CH:2][CH2:3][O:4]1 (rearrangement): broken C2–H5; formed C1–O4, C3–H5; activation energy 40.8 ± 0.5 kcal/mol, reaction energy -23.5 ± 0.4 kcal/mol

N=[C:1]=[CH:2]C[CH:3]=[O:4] → N=[C:1]1[C@H:2]2C[C@H:3]2[O:4]1 (rearrangement): formed C1–O4, C2–C3; activation energy 43.5 ± 0.5 kcal/mol, reaction energy 11.9 ± 0.4 kcal/mol

N=[C:1]=[CH:2][CH2:3]C=[O:4] → N=[C:1]1[CH2:2][CH:3]=C[O:4]1 (rearrangement): broken C3–H5; formed C1–O4, C2–H5; activation energy 45.2 ± 0.5 kcal/mol, reaction energy -21.0 ± 0.4 kcal/mol

N=[C:1]=C[CH2:2][CH:3]=O → N=[CH:1]C=[CH2:2].[O+]#[C-:3] (loss of carbon monoxide): broken C2–C3, C3–H4; formed C1–H4; activation energy 48.0 ± 0.4 kcal/mol, reaction energy -8.4 ± 0.4 kcal/mol

O=CC[CH:2]=C=[NH:1] → O=CC[CH2:2]C#[N:1] (rearrangement): broken N1–H3; formed C2–H3; activation energy 65.8 ± 0.4 kcal/mol, reaction energy -27.5 ± 0.4 kcal/mol

N=C=C[CH2:1]C=[O:2] → N=C=C/[CH:1]=C/[OH:2] ([1,3] hydrogen shift): broken C1–H3; formed O2–H3; activation energy 67.1 ± 0.4 kcal/mol, reaction energy 4.9 ± 0.4 kcal/mol

N#CN1C[C:3]1=[CH2:2].N=C(C[PH2:1])ON → N#CN1C[C:3]1([PH:1]CC(=N)ON)[CH3:2] (addition): broken P1–H4; formed P1–C3, H4–C2; activation energy 69.2 ± 0.9 kcal/mol, reaction energy -41.2 ± 0.8 kcal/mol